Computed activation energies (gas phase, no zero-point energy; closed-shell steps only; from a machine-learned potential)

Start: FC/N=C\c1ccc(Cl)cc1

| product | barrier (kcal/mol) |
|---|---|
| F/C=N/[C@H]1[C@@H]2C=C(Cl)C=C[C@@H]21 | 70.9 ± 2.2 |

Start: CC(=O)/C=N\Cc1ccc(C)cc1

| product | barrier (kcal/mol) |
|---|---|
| CC1=C[C@@H]2O[C@@]3(C)C=NCC2=C[C@@H]13 | 63.7 ± 0.9 |

Start: C/C=N/C

| product | barrier (kcal/mol) |
|---|---|
| C=CNC | 68.2 ± 0.3 |
| [CH2-]/[NH+]=C/C | 75.1 ± 0.3 |
| C=CN=C.[H][H] | 90.8 ± 0.3 |
| C=C=NC.[H][H] | 103.5 ± 0.3 |

Start: O=C/C=N\CO

| product | barrier (kcal/mol) |
|---|---|
| O/C=C\N=C\O | 29.4 ± 0.4 |
| OC1C=NCO1 | 32.1 ± 0.5 |
| O=C/N=C\CO | 39.7 ± 0.4 |
| C=N[C@@H]1O[C@@H]1O | 45.1 ± 0.4 |
| C=O.N=CC=O | 47.2 ± 0.4 |
| O/C=N/C1CO1 | 51.5 ± 0.5 |
| OC=C=NCO | 73.0 ± 0.4 |

Start: CC(=O)NC/N=C/[Si](C)(C)C

| product | barrier (kcal/mol) |
|---|---|
| C=NC(OC(C)=N)[Si](C)(C)C | 43.2 ± 0.8 |
| CC1=NCNC([Si](C)(C)C)O1 | 48.4 ± 0.8 |
| C.C[Si](C)(C)/C=N/CN=C=O | 88.7 ± 0.8 |
| C.CC(=O)N/C=N/C=[Si](C)C | 91.7 ± 0.8 |
| C=NCNC(C)=O.C=[Si](C)C | 94.2 ± 0.8 |

Start: C/C=N/CC(C)C

| product | barrier (kcal/mol) |
|---|---|
| C=CC.C=NCC | 61.5 ± 0.5 |

Start: O=[N+]([O-])/C=N\C[N+](=O)[O-]

| product | barrier (kcal/mol) |
|---|---|
| O=[N+](O)/C=N\C=[N+]([O-])[O-] | 40.7 ± 0.6 |
| O=N[O-].O=[N+]1CN=CO1 | 41.2 ± 0.7 |

Start: C=C/C=N/CC1CO1

| product | barrier (kcal/mol) |
|---|---|
| C=C/C=N/C=C\CO | 60.2 ± 0.6 |
| C=C/C=N/CCC=O | 60.8 ± 2.1 |
| C=C/C=N/CC(C)=O | 60.9 ± 2.1 |
| C/C=C\N=C\C1CO1 | 72.3 ± 0.6 |
| C/C=C\N1CC12CO2 | 86.2 ± 0.6 |